Calculated reaction energies (electronic energies, gas phase)

product, reaction energy (kcal/mol)

Reactions of [O-]/[O+]=C\c1ccc(F)cc1
FC1=CC2OOC=C2C=C1	1.4 ± 0.7
Fc1ccc(C2OO2)cc1	-20.4 ± 0.8

* * *

Reactions of N#Cc1ccc(/C=[O+]/[O-])cc1
N#Cc1ccc(C2OO2)cc1	-22.6 ± 0.8

* * *

Reactions of [O-]/[O+]=C/c1ccccc1
c1ccc(C2OO2)cc1	-21.9 ± 0.4

* * *

Reactions of [O-]/[O+]=C/OC(F)(F)F
FC(F)(F)OC1OO1	-33.0 ± 0.6
OO[C]OC(F)(F)F	-1.6 ± 0.6

* * *

Reactions of [O-]/[O+]=C/Cl
ClC1OO1	-29.7 ± 0.3
OO[C]Cl	0.7 ± 0.3

* * *

Reactions of [O-]/[O+]=C\c1ccc(C(F)(F)F)cc1
FC(F)(F)C1=CC2OOC=C2C=C1	-0.4 ± 0.9

* * *

Reactions of CC(=O)O/C=[O+]/[O-]
CC(=O)[O+]([O-])C=O	5.1 ± 0.3
CC(=O)O[C]OO	0.8 ± 0.3
CC(=O)OC1OO1	-34.5 ± 0.3

* * *

Reactions of N#C/C=[O+]/[O-]
N#CC1OO1	-23.4 ± 0.4